Calculated start, saddle point and product (electronic energies, gas phase; ±0.7 kcal/mol)

COC(=O)C(N)CC(F)F → COC(=O)C(N)/C=C/F.F (loss of hydrogen fluoride)

Reactant (Å):
C -0.059 -0.388 -0.639
C -1.340 -0.016 0.110
N -0.239 -0.151 -2.059
C 1.075 0.428 -0.040
O 1.472 1.470 -0.497
O 1.549 -0.130 1.079
C 2.561 0.638 1.746
C -2.485 -0.906 -0.286
F -2.229 -2.187 0.103
F -3.612 -0.512 0.366
H 0.150 -1.443 -0.470
H -1.607 1.016 -0.125
H -1.202 -0.103 1.187
H 0.494 -0.606 -2.586
H -0.136 0.842 -2.237
H 2.148 1.585 2.085
H 3.392 0.830 1.074
H 2.876 0.033 2.588
H -2.687 -0.914 -1.354

Transition state (Å), 70.0 kcal/mol above it:
C -0.096 -0.258 -0.818
C -1.348 0.011 -0.011
N -0.302 0.099 -2.211
C 1.047 0.505 -0.158
O 1.430 1.590 -0.517
O 1.546 -0.167 0.882
C 2.576 0.523 1.604
C -2.430 -0.844 -0.239
F -2.039 -1.767 1.442
F -3.640 -0.441 0.003
H 0.140 -1.321 -0.758
H -1.604 1.043 0.199
H -1.377 -0.730 1.073
H 0.524 -0.128 -2.750
H -0.408 1.105 -2.280
H 2.189 1.454 2.009
H 3.414 0.740 0.946
H 2.873 -0.150 2.399
H -2.374 -1.782 -0.769

Product (Å), at 17.5 kcal/mol:
C -0.228 -0.071 -1.121
C -1.602 0.255 -0.608
N -0.094 0.360 -2.498
C 0.792 0.588 -0.193
O 1.370 1.616 -0.408
O 0.965 -0.124 0.947
C 1.873 0.459 1.898
C -2.387 -0.664 -0.071
F -0.045 -2.560 1.227
F -3.609 -0.353 0.378
H -0.076 -1.149 -1.068
H -1.946 1.279 -0.691
H 0.319 -1.703 1.185
H 0.824 0.120 -2.852
H -0.155 1.370 -2.542
H 1.532 1.453 2.173
H 2.868 0.519 1.469
H 1.860 -0.204 2.756
H -2.140 -1.707 0.068

Changing bonds at start, saddle and product (Å; atoms numbered as listed): C2–H13 1.09, 1.31, 3.28; C8–F9 1.36, 1.96, 3.28; F9–H13 2.56, 1.28, 0.93